Computed activation energies (electronic energies, gas phase; relative to separate molecules; closed-shell steps only)

C1=C2CON2C1.NC1ON1CF
- N[C@H]1O[C@]23CON2C[C@@H]3N1CF: activation energy 161 ± 10 kJ/mol

C=CC(BOC)C=C
- C=C/C=C\CBOC: activation energy 111 ± 2 kJ/mol  ([1,3] shift of a group)
- C=CC1CCB1OC: activation energy 268 ± 3 kJ/mol
- C#C.C/C=C/BOC: activation energy 275 ± 2 kJ/mol  (loss of acetylene)
- C.C=CC(B=O)C=C: activation energy 330 ± 2 kJ/mol  (loss of methane)
- COBC1C=CCC1: activation energy 435 ± 2 kJ/mol

C=CN(C)[C@H]1C[C@@H]1N
- C=CN(C)CCC=N: activation energy 220 ± 2 kJ/mol
- C/N=C/CC/C=C/N: activation energy 238 ± 3 kJ/mol
- C/C=N/C.NC1=CC1: activation energy 303 ± 2 kJ/mol
- C/C=N\C.NC1C=C1: activation energy 312 ± 2 kJ/mol

CO[C@]12CC(=N1)CO[C@H](C)C2
- C=C1COC(C)CC(OC)=N1: activation energy 73 ± 3 kJ/mol  (ring opening)
- C=C(CC(C)OCC#N)OC: activation energy 156 ± 3 kJ/mol
- C=COCC1=NC(C)(OC)C1: activation energy 417 ± 9 kJ/mol

C/C(CC(O)CN)=N\O
- C/C(CC(O)CN)=[NH+]\[O-]: activation energy 249 ± 3 kJ/mol  ([1,2] hydrogen shift)
- C/C(=C/C(O)CN)NO: activation energy 296 ± 3 kJ/mol  ([1,3] hydrogen shift)
- C.NCC(O)CC#[N+][O-]: activation energy 329 ± 3 kJ/mol  (loss of methane)
- CC(C)=NO.NCC=O: activation energy 370 ± 3 kJ/mol
- C/C(CC=O)=N\O.CN: activation energy 386 ± 3 kJ/mol  (loss of methylamine)
- C/C(C[CH-][OH2+])=N\O.C=N: activation energy 426 ± 3 kJ/mol

FC(F)SC1=CN1
- N=C[C]SC(F)F: activation energy 38 ± 2 kJ/mol  (ring opening)

CC(C)=C1N=C=CP1
- CC(C)=C=[PH]=CC#N: activation energy 96 ± 9 kJ/mol  (ring opening)
- CC(C)=C1[N+]#CC[P-]1: activation energy 96 ± 9 kJ/mol  ([1,2] hydrogen shift)
- CC(C)=C/P=C\C#N: activation energy 114 ± 9 kJ/mol
- CC1(C)[C@H]2P[C@]13N=C23: activation energy 238 ± 9 kJ/mol
- C=C(C)C1=N[C]CP1: activation energy 258 ± 9 kJ/mol  ([1,6] hydrogen shift)

C#CN(CC)/C(C)=N\C
- C=C1CN=C(C)N1CC: activation energy 160 ± 3 kJ/mol
- C=C.C=C=N/C(C)=N\C: activation energy 195 ± 3 kJ/mol  (loss of ethylene)
- C#C/N=C(\C)NC.C=C: activation energy 223 ± 3 kJ/mol  (loss of ethylene)
- C=C=NC.C=C=NCC: activation energy 238 ± 3 kJ/mol
- C#CN(CC)C(=C)NC: activation energy 253 ± 3 kJ/mol  ([1,3] hydrogen shift)
- CCN1[C]CC/C1=N/C: activation energy 255 ± 3 kJ/mol
- C#CN/C(C)=N\C.C=C: activation energy 323 ± 3 kJ/mol  (loss of ethylene)